Isomers by computed energy, kJ/mol (gas phase, no zero-point energy; best shapes found; from a machine-learned potential, ±2 kJ/mol)

C=C[C@@H]1CNC[C@@H]1[SiH3]  0
C=CC(CN)C(=C)[SiH3]  37
NC[C@@H]1[C@H]2CC[C@@]12[SiH3]  69

C=C(C)C(N)C=O  0
C[C@@H]1C[C@@]1(N)C=O  6
C=C(C)/C(N)=C\O  19
C=C1COCC1N  20
C=C1C[C@@H](O)[C@@H]1N  55
C=C(C)[C@@H]1N[C@@H]1O  74
C=C(C)C(=[NH2+])C[O-]  191

CP1[SiH2]CCC12CCCC2  0
CCCCC1=CC[SiH2]P1C  45
CP[SiH2]CC=C1CCCC1  71

OB1OCC(O)O1  0
O=CCOB(O)O  32
O/C=C/OB(O)O  53
OB(O)OC1CO1  89

C#CC#CC(C)(F)OC  0
C#CC#COC(C)(C)F  4
C#CC#CC(C)(C)OF  293

CC(=O)C(C)[SiH3]  0
CO/C(C)=C/[SiH3]  98
COC(C)C=[SiH2]  190